Isomers, calculated energies in kcal/mol (gas phase, electronic energies; best shapes found; machine-learned potential, ±0.6 kcal/mol)

isomer,energy
CC#C/N=C(\O)C=N,0
CC#C/N=C/C=N/O,38
C=C=C=N/C=C\NO,58
CC#CN=C=CNO,69
CC=C=NC#CNO,72
CC#C/N=C\[C]NO,76
C=C=C1N=C1CNO,80
CC#C[N+]#CCN[O-],91

---

isomer,energy
ClC1=NC=CCN=C1Cl,0
ClC1=N[C@@H]2C[C@@H]2N=C1Cl,4
ClC1=C(Cl)N2CC2C=N1,19

---

isomer,energy
NC(C#CCO)CBr,0
NC1C/C1=C(\Br)CO,3
NC(/C=C1\CO1)CBr,4

---

isomer,energy
C[C@H]1CCO[C@@]1(C)S,0
CCCCOC(C)=S,3
CC(=S)C(C)CCO,9
C=C[C@H](C)[C@@](C)(O)S,11
C/C(S)=C(\C)CCO,12
C=C(S)C(C)CCO,14
C[C-]([SH2+])C(C)CC=O,70

---

isomer,energy
CCSCC(=O)C(C)Cl,0
CCOC(=S)CC(C)Cl,0
CCO[C@]1([C@@H](C)Cl)CS1,16
CCO/C(=C/S)C(C)Cl,16
CCO/C(CS)=C(/C)Cl,20
[CH2-]/[S+]=C(/OCC)C(C)Cl,55
CCOC1(C(C)Cl)[CH-][SH+]1,78

---

isomer,energy
CNC1=C(O)COC(N)C1,0
CN[C@H]1C[C@@H]2N[C@@]1(O)CO2,2
CN/C(C)=C(\O)COC=N,10
CNC(/C=C\N)=C(\O)CO,14
CN/C(CC=N)=C(\O)CO,15

---

isomer,energy
CC(=N)OC1=C(C)CN=C1F,0
C/C=N\OC1=C(C)CN=C1F,39
C/C=N\Oc1c(C)c[nH]c1F,39
C/C=N\OC1=C(F)N=CC1C,49

---

isomer,energy
C=C(C=O)/C(N)=C(/C)F,0
C=C1C(=N)[C@](C)(F)[C@H]1O,11
C=C1/C(=C(/C)F)NC1O,16

---

isomer,energy
CC[C@]1(SC)S[C@@]1(C)[C@H](C)Br,0
C=C([C@H](C)Br)[C@@](S)(CC)SC,11
C=C([SH+][C-](CC)SC)C(C)Br,66

---

isomer,energy
N=C(Cl)CO,0
C/C(Cl)=N/O,26
C=C(O)NCl,30
C/C(Cl)=[NH+]\[O-],40
C=C(Cl)NO,43